Loss of acetaldehyde, calculated (electronic energies, gas phase; products apart; closed-shell steps only; machine-learned potential)

barrier, reaction energy in eV
- C=CN(CN)OC(C)Br → CC=O.NC/N=C\CBr: 1.61 ± 0.03, -0.81 ± 0.03
- CC(O)N(C)C=C=O → C/N=C\C=O.CC=O: 2.09 ± 0.03, 0.40 ± 0.02
- CCOCC(C)C=S → CC(C)C=S.CC=O: 3.90 ± 0.09, 0.14 ± 0.02
- C=C=C(N=C)C(C)OCC → C=C/C(=C\C)N=C.CC=O: 1.92 ± 0.03, -0.43 ± 0.03
- C=NCOCOC(C)O → C=NCOCO.CC=O: 2.13 ± 0.03, 0.52 ± 0.03
- C=C[C@H](OCC)[C@H](C)S → C/C=C/C(C)S.CC=O: 2.06 ± 0.03, 0.14 ± 0.03